Addition, calculated barrier and reaction energy (gas phase, no zero-point energy; relative to separate molecules; closed-shell steps only; from a machine-learned potential)

(barrier, reaction energy; kJ/mol)
- CN=[N+]=[N-].O=C/C=C\CCl → CN(N=N)C(Cl)/C=C\C=O: 223 ± 9, -46 ± 3
- CS.O=C/C=C\B(O)O → CSC(CC=O)B(O)O: 156 ± 3, -109 ± 3
- C#N.CC(=O)N/C=C\C=O → CC(=O)/N=C/C(C=N)C=O: 155 ± 3, 44 ± 3
- NCc1ccncc1.P → NCC1=CC(P)NC=C1: 173 ± 3, 36 ± 3
- CC(C)/C=C\C=O.Cl → CC(C)/C=C\C(O)Cl: 70 ± 2, -32 ± 2
- C=P.NCc1cccs1 → C=PC1(CN)CC=CS1: 220 ± 9, -27 ± 3
- C=P.O=C/C=C/CC(=O)O → O=C/C=C/C=C(/O)OCP: 152 ± 3, 33 ± 3
- C=CC=O.NO → NOCCC=O: 194 ± 2, -62 ± 2
- CC#CCN.Oc1ccccc1 → C/C(=C\CN)Oc1ccccc1: 219 ± 4, -108 ± 4
- C/C=C/C=O.CCO → CC(CC=O)CCO: 349 ± 1, -76 ± 1
- C=C(O)NNC.NOC1=CNC1 → CNNC(=O)C[C@@H]1NC[C@H]1ON: 106 ± 4, -224 ± 4
- N#C/C=C/C=O.O=COO → N=C(/C=C/C=O)OOC=O: 200 ± 3, -31 ± 3
- CP(C)C.O=C/C=C/Cl → CP(C)CC(Cl)/C=C\O: 206 ± 3, -62 ± 3
- O=C/C=C\F.c1cc[nH]c1 → O=C/C(=C\F)C1C=CCN1: 239 ± 3, 9 ± 3
- NCc1ccco1.O=CO → N/C=C1\OC=CC1OCO: 223 ± 3, 96 ± 3
- C=CC=C.NCC(F)F → C/C=C\CNCC(F)F: 160 ± 3, -61 ± 3
- NO.O=C/C=C/C(=O)O → O=CCC(NO)C(=O)O: 169 ± 3, -81 ± 3
- N/C=C\C=O.P → NC(P)CC=O: 198 ± 2, -32 ± 2
- C=CC=O.C=[N+](C)[O-] → C=CC(=O)CN(C)O: 148 ± 2, -102 ± 2
- COC(=O)/C=C\C=O.S → COC(=O)/C=C\C(O)S: 148 ± 3, -48 ± 3
- C=COC.NCC1CCC1 → COC(C)NCC1CCC1: 223 ± 3, -86 ± 3
- C=C/C=C\OC.CN → CNCC/C=C\OC: 214 ± 2, -60 ± 2
- NC#CC(=O)S.O/C=C/P → N/C=C(\C(=O)S)C(P)C=O: 110 ± 3, -232 ± 3
- O=C/C=C/[SiH3].c1ccoc1 → O=C(/C=C/[SiH3])C1C=CCO1: 216 ± 3, -28 ± 3
- C=C(O)C(=C)O.C=C1CC(=S)O1 → C=C(O)C(=C)OC1(C)CC(=S)O1: 200 ± 4, -105 ± 4